Loss of methane, calculated reaction energy and barrier (gas phase, no zero-point energy; products apart, ions in contact; closed-shell steps only)

reaction energy, barrier in eV
- CO/C=C/N(CBr)C(C)S → C.CO/C=C/N(C=S)CBr: +0.28 ± 0.03, 3.63 ± 0.09
- CCC(O)C/C=C(/C)O → C.CCC(O)CC=C=O: +0.88 ± 0.02, 4.05 ± 0.02
- CC[C@@]1(N)CN=N[C@]1(C)F → C.CCC1(N)C=NN=C1F: +0.90 ± 0.03, 3.57 ± 0.03
- COC(F)=C=CSC → C.CSC#CC(=O)F: -0.60 ± 0.03, 2.58 ± 0.09
- CC(=O)Nc1ccc(C(C)C)s1 → C.CC(C)c1ccc(N=C=O)s1: +0.72 ± 0.04, 3.68 ± 0.04
- COCc1ccc(COC)s1 → C.COCc1ccc(C=O)s1: -0.26 ± 0.03, 3.86 ± 0.09
- CC(=O)Nc1ccc(N)s1 → C.Nc1ccc(N=C=O)s1: +0.69 ± 0.03, 3.66 ± 0.03
- C=C(CC)C(C)(O)[SiH2]F → C.C=C(CC)C(=O)[SiH2]F: +0.34 ± 0.03, 3.73 ± 0.03
- COCO/C(C)=[NH+]\CS → C.C/C(=[NH+]/CS)OC=O: +0.50 ± 0.03, 3.88 ± 0.03
- CC1(C)NC(=O)CCP1 → C.CC1=NC(=O)CCP1: +1.01 ± 0.03, 4.57 ± 0.03